Calculated reaction energies (gas phase, no zero-point energy; reactants and products apart; closed-shell steps only; from a machine-learned potential, ±3 kJ/mol)

From F[C@H]1O[C@@]1(F)Cl.OSC1=CC1

| product | reaction energy (kJ/mol) | kind |
|---|---|---|
| OS[C@]12C[C@H]1[C@H](F)[C@](F)(Cl)O2 | -294 |  |

---

From N=C(O)[C@H]1ONC[C@@H]1Cl

| product | reaction energy (kJ/mol) | kind |
|---|---|---|
| NC(=O)[C@H]1ONC[C@@H]1Cl | -61 | [1,3] hydrogen shift |
| N/C(O)=C\C(Cl)CN=O | 87 |  |
| Cl.N=C(O)C1=CCNO1 | 60 | loss of hydrogen chloride |
| N#C[C@H]1ONC[C@@H]1Cl.O | 57 | loss of water |
| Cl.N=C(O)C1C=CNO1 | 69 | loss of hydrogen chloride |
| N=C(O)[C@@H]1C[C@@H](Cl)NO1 | -14 |  |

---

From COC(F)(NN)C(C)=N

| product | reaction energy (kJ/mol) | kind |
|---|---|---|
| CO/C(=N\N)C(C)=N.F | 26 | loss of hydrogen fluoride |
| CC(=N)/C(F)=N/N.CO | 45 | loss of methanol |
| CC(=N)/C(F)=N\N.CO | 58 | loss of methanol |
| C=C(N)C(F)(NN)OC | 13 | [1,3] hydrogen shift |
| C.COC(F)(C#N)NN | 51 | loss of methane |

---

From C=C(F)NO.C=CN1NC1S

| product | reaction energy (kJ/mol) | kind |
|---|---|---|
| O/N=C(\F)CCCN1NC1S | -158 | addition |
| ON[C@]1(F)CCC=N[C@@H](S)N1 | -317 |  |
| C=C(F)NO[C@H](C)N1N[C@@H]1S | -101 | addition |